Loss of formic acid: 5 computed examples (gas phase, electronic energies; products apart; closed-shell steps only; machine-learned potential, ±2 kJ/mol)

reaction energy, barrier in kJ/mol
- O=C1CC(O)ON1 → C=C1NO1.O=CO: +196, 309
- C[C@@H]1C=CCC[C@H]1C(=O)O → CC1=CCCC=C1.O=CO: +111, 362
- NCC(=C=C=O)OCO → NCC#CC=O.O=CO: +31, 225
- C=C=NCOCO → C=CN=C.O=CO: -54, 181
- O=C(O)C1C=CCCC1 → C1=CCCC=C1.O=CO: +114, 285